Isomers by computed energy, kcal/mol (gas phase, electronic energies; best shapes found; ±0.7 kcal/mol)

C=C(Cl)C(C)(O)CC(=O)O  0.0
CC(=O)C(Cl)(CO)C(C)=O  9.5
CC(=O)CC(=O)C(Cl)CO  11.1
C=C(O)C(Cl)(CO)C(C)=O  23.0
C[C@]1(O)CC(=O)[C@@]1(Cl)CO  24.1
C[C@]1(O)C=C(O)[C@@]1(Cl)CO  35.1

---

C=C(P)CNB/C=C\C(C)S  0.0
CC1CC(C2N3CC23P)[BH2-][SH+]1  56.2
CC(S)/C=C\[BH2-][N+]1(C)CC1=P  59.1
CC1SC1C[BH2-][N+]12CC1(P)C2  60.2
CC(S)/C=C\[BH2-][N+]12CC1(P)C2  63.1

---

CP(C)CC(N)(O)c1ccco1  0.0
C=C=CC(=O)C(N)(O)CP(C)C  26.7
CP(C)C[C@]1(O)N[C@@]12C=CCO2  29.4
CP(C)CC(N)(O)C=C=CC=O  31.8

---

C[C@H]1NPO[C@]1(C)C#N  0.0
C[C@]1(C#N)OP[C@]1(C)N  23.0
CC(=N)C(C)(C#N)OP  25.4
CC(=N)C1(C)[C]NPO1  41.1
CC1(OP)[C]NCC1=N  62.5

---

C=C(F)C(S)=C=O  0.0
C=C(F)C(=S)C=O  1.1
C/C(F)=C1/SC1=O  3.5
C/C(F)=C1\OC1=S  30.5
C=C(F)C1=C(O)S1  37.5

---

C=C1CCNC1=O  0.0
C=C1CC=NC1O  24.3
C=C(C=O)CC=N  27.6
CC1=CON=CC1  51.5
C=C1CCN2OC12  65.7